Lowest calculated barriers found (gas phase, no zero-point energy; relative to separate molecules; products apart, ions in contact; closed-shell steps only; machine-learned potential)

Start: CC(=C=CCBr)C(C)(C)N

| product | barrier (kJ/mol) | reaction energy (kJ/mol) | kind |
|---|---|---|---|
| CC#CCCBr.CC(C)=N | 207 ± 3 | 68 ± 3 |  |
| C=C=C=C(C)C(C)(C)[NH3+].[Br-] | 231 ± 3 | 63 ± 3 | loss of bromide |
| CC1(C)NC1(C)/C=C/CBr | 240 ± 9 | -6 ± 3 |  |
| C=C(C)C(C)=C=CCBr.N | 293 ± 3 | 55 ± 3 | loss of ammonia |

Start: C=C1NCO1.S/N=N\C1CC1

| product | barrier (kJ/mol) | reaction energy (kJ/mol) | kind |
|---|---|---|---|
| CC1(N(S)N=C2CC2)NCO1 | 155 ± 3 | -50 ± 3 | addition |

Start: CC1=C2N[C@@H](S)C(=O)[C@]2(O)C1

| product | barrier (kJ/mol) | reaction energy (kJ/mol) | kind |
|---|---|---|---|
| CC1=C2[NH2+][C@@H]([S-])C(=O)[C@]2(O)C1 | 116 ± 3 | 69 ± 3 | [1,3] hydrogen shift |
| C=C(C)C1=C(O)C(=O)C(S)N1 | 133 ± 3 | -147 ± 3 | ring opening |
| CC1=C2N=CC(=O)C2(O)C1.S | 213 ± 9 | 73 ± 3 | loss of hydrogen sulfide |
| C[C@H]1C[C@]23O[C@]12N[C@@H](S)C3=O | 234 ± 3 | 31 ± 3 |  |

Start: O=C(S)NCO

| product | barrier (kJ/mol) | reaction energy (kJ/mol) | kind |
|---|---|---|---|
| OCNC(O)=S | 125 ± 2 | 13 ± 2 | [1,3] hydrogen shift |
| C=O.N=C(O)S | 143 ± 2 | 144 ± 2 | loss of formaldehyde |
| NCO.O=C=S | 158 ± 2 | 15 ± 2 |  |
| OC/N=C(/O)S | 215 ± 2 | 72 ± 2 | [1,3] hydrogen shift |
| O=C=NCO.S | 226 ± 2 | 82 ± 2 | loss of hydrogen sulfide |

Start: O=C=NC1=C(P)CO1

| product | barrier (kJ/mol) | reaction energy (kJ/mol) | kind |
|---|---|---|---|
| C=C(P)C(=O)N=C=O | 100 ± 2 | -124 ± 2 | ring opening |
| O=C/N=C1/OCC1=P | 132 ± 2 | 17 ± 2 | [1,5] hydrogen shift |

Start: CC(C)(CCCN)NO

| product | barrier (kJ/mol) | reaction energy (kJ/mol) | kind |
|---|---|---|---|
| C=CCC(C)(C)NO.N | 304 ± 3 | 55 ± 3 | loss of ammonia |
| C=C(C)CCCN.NO | 313 ± 3 | 90 ± 3 |  |
| C.C/C(CCCN)=N\O | 409 ± 3 | 17 ± 3 | loss of methane |
| CC(C)CCCN.N=O | 435 ± 3 | 130 ± 3 |  |